Lowest calculated barriers found (gas phase, no zero-point energy; products apart; closed-shell steps only)

# CC(=O)C(C)C(=N)S

| product | barrier (kJ/mol) | reaction energy (kJ/mol) | kind |
|---|---|---|---|
| CC(=O)C(C)C(N)=S | 124 ± 2 | -51 ± 2 | [1,3] hydrogen shift |
| C/C=C(\C)O.N=C=S | 146 ± 2 | 74 ± 2 |  |
| C/C(O)=C(/C)C(=N)S | 288 ± 2 | 41 ± 2 | [1,3] hydrogen shift |
| C/C=C(\N)S.C=C=O | 291 ± 3 | 143 ± 2 | loss of ketene |

# C=N/C(=C\CC)C(Br)C1CC1

| product | barrier (kJ/mol) | reaction energy (kJ/mol) | kind |
|---|---|---|---|
| C=CCC(Br)/C(=C/CC)N=C | 288 ± 9 | -19 ± 3 |  |
| BrC(C1=NCCCC1)C1CC1 | 359 ± 3 | -98 ± 3 |  |
| CC1=CC(C(Br)C2CC2)=NC1.[H][H] | 396 ± 3 | 22 ± 3 | loss of hydrogen |